Isomers, calculated energies in kcal/mol (gas phase, electronic energies; best shapes found; ±0.6 kcal/mol)

isomer,energy
NC1OCCC(=O)C1=O,0.0
N=COCCC(=O)C=O,5.9
NC(=O)OCCC#CO,13.8
NC1OCCC(=C=O)O1,18.2
N=COCCC(O)=C=O,22.8
N=COC(=C=O)CCO,29.0
NC(O)OCC=C=C=O,33.8

isomer,energy
CCC(=C/C#N)/C=N/C,0.0
C/C=C(\C=N\C)CC#N,0.4
C=N/C=C(\C=C=N)CC,23.9
CCC(=C=C=N)/C=N/C,36.6

isomer,energy
C=C1SCOC=C1O,0.0
O=C1[C@H]2C[C@@H]1OCS2,5.4
CC1=[S+]COC=C1[O-],20.2
OC1=C2CC1OCS2,48.2

isomer,energy
C/C=C\C(Cl)=C\F,0.0
C[C@H]1C=C(Cl)[C@H]1F,3.2
F[C@@H]1[C@@H](Cl)[C@@H]2C[C@H]12,7.8